Addition: 25 computed examples (gas phase, no zero-point energy; relative to separate molecules; closed-shell steps only; from a machine-learned potential)

reaction energy in kcal/mol
- CS.N#C/C=C/CC(=O)O → CSC(CC#N)CC(=O)O: -23.1 ± 0.7
- CS(=O)(=O)/C=C\C#N.NO → CS(=O)(O)(/C=C\C#N)NO: 43.5 ± 0.7
- CC(CBr)OP.CO/C=C/[SiH3] → COC[C@H]([SiH3])PO[C@@H](C)CBr: -22.0 ± 0.8
- CS(=O)/C=C/C#N.P → C[S+](O)[CH-]C(P)C#N: 2.4 ± 0.6
- C#CC/C=C/C#N.C=COC → C#C/C=C\C(C#N)CCOC: -20.0 ± 0.8
- BO.C=C(C)/C=C/C#N → C/C(=C/CC#N)CBO: -29.7 ± 0.6
- C=CO.N#C/C=C\CC#N → N#CCCC(C#N)CC=O: -31.5 ± 0.7
- BO.N#C/C=C/O → N#CC(BO)CO: -30.6 ± 0.5
- CS(=O)(=O)/C=C/C#N.N → CS(=O)(=O)C(N)CC#N: -22.0 ± 0.6
- BO.N#C/C=C/C1CCC1 → N=C=CC(BO)C1CCC1: -2.7 ± 0.7
- C[Si](C)(C)/C=C\C#N.[SiH4] → C[Si](C)(C)C([SiH3])C=C=N: -5.1 ± 0.6
- CC(C)/C=C\C#N.N → CC(C)CC(N)C#N: -12.4 ± 0.6
- C/C(C=N)=C/F.N/C=C/C#CS → C/C(=C\[NH-])C(F)C(S)=C=CC=[NH2+]: 17.0 ± 2.2
- Br.C=C(C)/C=C/C#N → CC(/C=C/C#N)CBr: -14.5 ± 0.6
- C#N.COC/C=C/C#N → CO/C=C/C(C#N)C=N: -6.7 ± 0.6
- BO.N#C/C=C/O → N=C=CC(O)BO: -2.7 ± 0.5
- N#C/C=C/CCl.Oc1ccccc1 → N#C[C@H](/C=C/Cl)[C@@H]1C=CC=C(O)C1: 9.4 ± 0.9
- N#C/C=C\Cl.Nc1ccccc1 → N=C(/C=C\Cl)Nc1ccccc1: -10.8 ± 0.8
- CC(=O)/C=C\C#N.NN → CC(=O)C(C=C=N)NN: 2.4 ± 0.6
- N#C/C=C\CN.P → N=C(P)/C=C\CN: -2.9 ± 0.5
- N#C/C=C/c1ccncc1.NO → N=C=CC(ON)c1ccncc1: 11.7 ± 0.8
- CP(C)/C=C\C#N.c1ccoc1 → CP(C)C(C=C=N)c1ccco1: -0.4 ± 0.8
- N#C/C=C/CCl.Oc1ccccc1 → N#CCC(CCl)Oc1ccccc1: -14.9 ± 0.9
- N#C/C=C\C1CC1.NN → N#CCC(NN)C1CC1: -19.8 ± 0.6
- C#N.CN(C)/C=C/C#N → CN(C)/C(C=N)=C/C#N: -8.2 ± 0.6